Calculated reactions, lowest barriers found (electronic energies, gas phase; reactants and products apart; closed-shell steps only)

product, barrier, reaction energy (kJ/mol)

Start: CCC(CPN)C(O)=C=N
CC[C@@H]1CP(N)[C@]1(O)C=N	133 ± 3	-109 ± 3
CCC(CPN)C(=O)C=N	195 ± 3	-105 ± 3  ([1,3] hydrogen shift)
C/C=C\CPN.NC#CO	279 ± 3	160 ± 3

Start: C/N=C/CO.Cl
CNC(Cl)CO	44 ± 2	-60 ± 2  (addition)
C=O.CNCCl	190 ± 2	29 ± 2
C/N=C/CCl.O	207 ± 2	-14 ± 2
C/N=C(\Cl)CO.[H][H]	273 ± 2	53 ± 2
CN(Cl)CCO	289 ± 9	63 ± 2  (addition)

Start: CN(C)/C=N/CCO
CN(C)C1NCCO1	186 ± 2	5 ± 2
C=C/N=C/N(C)C.O	303 ± 2	38 ± 2  (loss of water)
CC=O.CN(C)C=N	318 ± 3	33 ± 2  (loss of acetaldehyde)
C/N=C/N(C)C.C=O	415 ± 2	93 ± 2  (loss of formaldehyde)

Start: C=CC/C=N/C.C=COC
C/N=C/C=C/CC(C)OC	148 ± 3	-113 ± 3  (addition)

Start: C/N=C\C(C)=O.C=CC(=C)C
C=NC(CCC(=C)C)C(C)=O	128 ± 3	-106 ± 3  (addition)
C=C=C(C)CC(C)(O)/C=N\C	172 ± 3	11 ± 3  (addition)

Start: C=C=N[C@@]1(/N=C/Cl)N[C@H]1N
N#CC[C@@H](Cl)/N=C1/N[C@H]1N	122 ± 3	-93 ± 3  ([3,3] sigmatropic shift)
C=C=NC(N)C(=N)/N=C/Cl	160 ± 3	-68 ± 3
C=C/N=C1/NC1N.N#CCl	250 ± 3	70 ± 3
C=C=NC1=NC1N.N=CCl	310 ± 3	116 ± 3

Start: C=NCC(F)(F)F.CN(C)C
CN(C)CN(C)CC(F)(F)F	283 ± 3	-78 ± 3
C=NC(C)C(F)(F)F.CNC	340 ± 3	-27 ± 3

Start: C/N=C/B(O)O.O=CO
C=NC(B(O)O)C(O)O	189 ± 3	2 ± 3  (addition)
C=NC.O=COB(O)O	207 ± 3	-83 ± 3
C=NC(OCO)B(O)O	217 ± 3	63 ± 3  (addition)
COC(O)/N=C\B(O)O	304 ± 3	41 ± 3

Start: C/N=C\CN.C=COC
C=NC(CN)CCOC	140 ± 3	-95 ± 3  (addition)
C=N[C@@H](CN)[C@@H](C)OC	152 ± 3	-106 ± 3  (addition)

Start: NC/N=C/CC(=O)O
C=CNCN.O=C=O	86 ± 2	-4 ± 2  (loss of carbon dioxide)
NCN/C=C\C(=O)O	249 ± 2	-32 ± 2  ([1,3] hydrogen shift)
C/C=N/CN.O=C=O	328 ± 3	-18 ± 2  (loss of carbon dioxide)
C=C/N=C/N.O=CO	366 ± 2	70 ± 2  (loss of formic acid)

Start: C/N=C/COC.C=P(C)(C)C
CO/C=C/N(C)P(C)(C)(C)C	92 ± 3	-5 ± 3  (addition)

Start: C=NCO.CO
COCNCO	177 ± 2	-76 ± 2  (addition)
C=NCOC.O	310 ± 2	-20 ± 2
CO/C=N\CO.[H][H]	343 ± 2	31 ± 2